Calculated reactions and barriers (gas phase, no zero-point energy; relative to separate molecules; ±4 kJ/mol)

C(=[CH2:3])[OH:4].O=C(O)C[C:2]1=[CH:1]C(=O)NC1=O>>O=C(O)C[C@H:2]1C(=O)NC(=O)[C@@H:1]1[CH2:3]C=[O:4]
broken O4-H5; formed C1-C3, C2-H5
barrier 117 kJ/mol, reaction energy -149 kJ/mol

O=C(O)CC1=CC(=[O:2])[NH:1]C1=O.O[CH:4]=[CH2:3]>>O=C(O)CC1=CC([O:2][CH2:3][CH2:4]O)=[N:1]C1=O
broken N1-H5; formed O2-C3, H5-C4
barrier 229 kJ/mol, reaction energy +35 kJ/mol

C=C[OH:4].O=C1NC(=O)[C:2](CC(=O)[OH:3])=[CH:1]1>>C=C[O:4][C@H:1]1C(=O)NC(=O)[C@@H:2]1CC(=O)[OH:3]
broken O3-H5, O4-H6; formed C1-O4, C2-H5, O3-H6
barrier 232 kJ/mol, reaction energy -41 kJ/mol

C(=[CH2:3])[OH:4].O=C1C=C(C[C:1](O)=[O:2])C(=O)N1>>O=C1C=C(C[CH:1](O)[O:2][CH2:3]C=[O:4])C(=O)N1
broken O4-H5; formed C1-H5, O2-C3
barrier 277 kJ/mol, reaction energy +22 kJ/mol